[R]CN=C=S with hydrogen cyanide (addition): computed barriers against R (gas phase, no zero-point energy; relative to separate molecules; lowest routes found)

R = trifluoromethoxy: C#N.FC(F)(F)OCN=C=S → C=NC(=S)/N=C\OC(F)(F)F

| R | barrier (kJ/mol) | reaction energy (kJ/mol) |
|---|---|---|
| 4-pyridyl | 206 ± 4 | +30 ± 4 |
| mercapto | 209 ± 2 | +13 ± 2 |
| trifluoromethoxy | 215 ± 3 | +21 ± 3 |
| dimethylphosphino | 215 ± 3 | +47 ± 3 |
| carboxy | 218 ± 3 | +54 ± 3 |
| 4-chlorophenyl | 222 ± 4 | +25 ± 4 |
| H | 224 ± 2 | +51 ± 2 |
| trifluoromethyl | 226 ± 3 | +66 ± 3 |